Computed reactions, easiest found (electronic energies, gas phase; ±0.9 kcal/mol)

CC(=O)COP(=O)(O)OP(=O)(O)O
→ CC(=O)COP(=O)([O-])O[P+](O)(O)O: energy change 13.8 kcal/mol, activation energy 15.7 kcal/mol  ([1,5] hydrogen shift)
→ CC(=O)CO[P+](O)(O)OP(=O)([O-])O: energy change 14.8 kcal/mol, activation energy 15.8 kcal/mol  ([1,5] hydrogen shift)
→ C/C(O)=C/OP(=O)(O)OP(=O)(O)O: energy change 12.9 kcal/mol, activation energy 41.3 kcal/mol
→ C=C(O)COP(=O)(O)OP(=O)(O)O: energy change 15.0 kcal/mol, activation energy 46.8 kcal/mol